Calculated reactions (gas phase, electronic energies; relative to separate molecules; closed-shell steps only)

CC[SiH](N)C(F)=S
1. CC[SiH](N)F.[C-]#[S+]; Ea = 93 ± 2 kJ/mol
2. CC[C@@]1(F)S[Si@@H]1N; Ea = 248 ± 2 kJ/mol
3. CC/[Si](N)=C(/F)S; Ea = 261 ± 9 kJ/mol  ([1,3] hydrogen shift)
4. C=C.N/[SiH]=C(\F)S; Ea = 272 ± 2 kJ/mol  (loss of ethylene)
5. CC[Si](N)=C=S.F; Ea = 273 ± 2 kJ/mol  (loss of hydrogen fluoride)

CCCC(C)(N)CN=N
1. C=NN.CCCC(C)=N; Ea = 183 ± 3 kJ/mol
2. C=C(N)CCC.C=NN; Ea = 234 ± 3 kJ/mol
3. CC/C=C(\C)CN=N.N; Ea = 330 ± 3 kJ/mol  (loss of ammonia)
4. C.CCCC(=N)CN=N; Ea = 369 ± 9 kJ/mol  (loss of methane)

C[C@@]12C[C@]1(CO)CC2=S
1. C=C(CO)CC(C)=C=S; Ea = 98 ± 3 kJ/mol
2. CC1=C(S)C/C(=C/O)C1; Ea = 141 ± 3 kJ/mol
3. CC1=C(S)CC(C=O)C1; Ea = 216 ± 3 kJ/mol
4. C[C@@]12C[C@]1(CO)C=C2S; Ea = 289 ± 3 kJ/mol

CN(S)C1OCCCCO1
1. C[NH+]([S-])C1OCCCCO1; Ea = 183 ± 3 kJ/mol  ([1,2] hydrogen shift)
2. C/N=C/OCCCCOS; Ea = 299 ± 3 kJ/mol
3. C=CCCOC(O)N(C)S; Ea = 310 ± 3 kJ/mol

C[C@@H](S)[C@@H](C)O[C@@H](S)CP
1. C[C@@H](O)[C@@H](C)S.PCC=S; Ea = 163 ± 3 kJ/mol
2. C[C@@H](S)[C@@H](C)O/C=C/P.S; Ea = 235 ± 3 kJ/mol  (loss of hydrogen sulfide)
3. C/C=C(\C)S.OC(S)CP; Ea = 288 ± 3 kJ/mol
4. C=CC(C)S.OC(S)CP; Ea = 288 ± 3 kJ/mol
5. C=C[C@@H](C)O[C@@H](S)CP.S; Ea = 302 ± 3 kJ/mol  (loss of hydrogen sulfide)
6. C=C(S)O[C@H](C)[C@@H](C)S.P; Ea = 329 ± 3 kJ/mol

O[C@@H](Cl)[C@@H]1N=C(Br)C[C@H]1Cl
1. Cl.O=C[C@@H]1N=C(Br)C[C@H]1Cl; Ea = 171 ± 3 kJ/mol  (loss of hydrogen chloride)
2. Cl.O/C=C1/N=C(Br)CC1Cl; Ea = 225 ± 3 kJ/mol  (loss of hydrogen chloride)
3. Cl[C@H]1C=N[C@@H](Br)C1.O=CCl; Ea = 251 ± 3 kJ/mol
4. Cl.O[C@@H](Cl)[C@H]1C=CC(Br)=N1; Ea = 254 ± 3 kJ/mol  (loss of hydrogen chloride)
5. Cl.OC(Cl)C1=CCC(Br)=N1; Ea = 260 ± 3 kJ/mol  (loss of hydrogen chloride)

C[C@@]1(C(=O)NO)C[C@@H]1Br
1. C[C@@]1(/C(O)=N\O)C[C@@H]1Br; Ea = 193 ± 3 kJ/mol  ([1,3] hydrogen shift)
2. C=C(CCBr)C(=O)NO; Ea = 268 ± 9 kJ/mol
3. CC1(CCBr)O/C1=N\O; Ea = 282 ± 3 kJ/mol

O=C1CN(O)C(=O)CO1
1. O=C1C[NH+]([O-])C(=O)CO1; Ea = 262 ± 3 kJ/mol  ([1,2] hydrogen shift)
2. O.O=C1COC(=O)C=N1; Ea = 290 ± 3 kJ/mol  (loss of water)
3. O=C1COC(O)=CN1O; Ea = 294 ± 3 kJ/mol  ([1,3] hydrogen shift)
4. O=C1CN(C(=O)CO)O1; Ea = 307 ± 3 kJ/mol
5. C=NC(=O)COC(=O)O; Ea = 317 ± 3 kJ/mol
6. C=NC(=O)OCC(=O)O; Ea = 320 ± 3 kJ/mol
7. O=CCN(O)C(=O)C=O; Ea = 331 ± 3 kJ/mol
8. O=CCOC(=O)/C=N/O; Ea = 349 ± 3 kJ/mol

CC1(Br)CCN=C1P
1. Br.CC1=C(P)N=CC1; Ea = 170 ± 2 kJ/mol  (loss of hydrogen bromide)
2. CC1(Br)CCNC1=P; Ea = 188 ± 2 kJ/mol  ([1,3] hydrogen shift)
3. Br.C=C1CCN=C1P; Ea = 190 ± 2 kJ/mol  (loss of hydrogen bromide)
4. Br.CC1=CCN=C1P; Ea = 191 ± 2 kJ/mol  (loss of hydrogen bromide)
5. C.PC1=C(Br)CC=N1; Ea = 343 ± 2 kJ/mol  (loss of methane)
6. CC(Br)CCN=C=P; Ea = 354 ± 2 kJ/mol

CC(O)C(Cl)Cl.CC1=NBON1
1. C/C(=N\BON)OC(C)C(Cl)Cl; Ea = 183 ± 4 kJ/mol

C=C1CC1(C)Cl.CN(C)C1=CC1
1. CN(C)C1=C[C@@H]1[C@@]1(C)C[C@@]1(C)Cl; Ea = 65 ± 4 kJ/mol  (addition)
2. CN(C)C1=C[C@@H]1C[C@@H]1C[C@]1(C)Cl; Ea = 88 ± 4 kJ/mol  (addition)
3. CN(C)C1(CC2=CC2(C)Cl)CC1; Ea = 132 ± 4 kJ/mol  (addition)

C[C@H](C#CC#N)[C@@H](C)O
1. CC=C=CC#N.CC=O; Ea = 201 ± 3 kJ/mol  (loss of acetaldehyde)
2. C=CC(C)C#CC#N.O; Ea = 302 ± 3 kJ/mol  (loss of water)
3. C[C@@H]1/C(=C\C#N)O[C@@H]1C; Ea = 304 ± 3 kJ/mol
4. CC=O.CCC#CC#N; Ea = 376 ± 3 kJ/mol  (loss of acetaldehyde)
5. C[C@@H]1/C(=C\C#N)[C@]1(C)O; Ea = 414 ± 3 kJ/mol